Lowest calculated barriers found (gas phase, no zero-point energy; reactants and products apart; closed-shell steps only; machine-learned potential)

From C[C@H](SCO)[C@@H](O)F
  CC(C=O)SCO.F   Ea = 1.91 ± 0.02 eV, ΔE +0.60 ± 0.02 eV  (loss of hydrogen fluoride)
  C=O.C[C@H](S)[C@@H](O)F   Ea = 2.39 ± 0.02 eV, ΔE +0.80 ± 0.02 eV  (loss of formaldehyde)
  CCSCO.O=CF   Ea = 3.67 ± 0.02 eV, ΔE +0.49 ± 0.02 eV

From CCC(N)N=O.CS/C(P)=C/F
  CC/C(N)=N/O[C@H](F)[C@@H](P)SC   Ea = 1.15 ± 0.04 eV, ΔE -2.06 ± 0.04 eV  (addition)
  CC/C(N)=N\O[C@H](F)[C@@H](P)SC   Ea = 1.41 ± 0.04 eV, ΔE -1.92 ± 0.04 eV  (addition)
  CC[C@H](N=O)N[C@H](F)[C@@H](P)SC   Ea = 1.78 ± 0.04 eV, ΔE -1.10 ± 0.04 eV  (addition)
  CC[C@H](N)[C@@H](F)[C@@](P)(N=O)SC   Ea = 1.79 ± 0.04 eV, ΔE -0.80 ± 0.04 eV

From C/C=C1\C\C1=C\N
  CCC1=C(C=N)C1   Ea = 1.75 ± 0.02 eV, ΔE +0.08 ± 0.02 eV  ([1,5] hydrogen shift)
  C[C@H]1[C@H]2C[C@@]12C=N   Ea = 2.73 ± 0.03 eV, ΔE -0.15 ± 0.02 eV

From OB1OCPC2NN12
  N=CN1PCOB1O   Ea = 1.63 ± 0.09 eV, ΔE -2.36 ± 0.02 eV
  OB1NNC#[PH]CO1   Ea = 2.68 ± 0.02 eV, ΔE +0.88 ± 0.02 eV
  C=PC1NN1B(O)O   Ea = 2.72 ± 0.02 eV, ΔE +0.11 ± 0.02 eV
  C=[PH]1OB(O)N2NC21   Ea = 3.08 ± 0.04 eV, ΔE +0.25 ± 0.03 eV  ([1,2] shift of a group)

From CCCCC(CC)N[SiH3]
  CCCCC1CC[SiH2]N1.[H][H]   Ea = 3.17 ± 0.03 eV, ΔE +0.50 ± 0.03 eV  (loss of hydrogen)
  CC/C=C/CCC.N[SiH3]   Ea = 3.40 ± 0.03 eV, ΔE +0.67 ± 0.03 eV
  C=C(CC)N[SiH3].CCC   Ea = 4.13 ± 0.09 eV, ΔE +0.66 ± 0.03 eV
  C=C.CCC(CC)N[SiH3]   Ea = 4.17 ± 0.09 eV, ΔE +1.11 ± 0.03 eV  (loss of ethylene)
  CC.CCCC/C=N/[SiH3]   Ea = 4.34 ± 0.03 eV, ΔE +0.84 ± 0.03 eV  (loss of ethane)
  CC.CCCC/C=N\[SiH3]   Ea = 4.36 ± 0.03 eV, ΔE +0.97 ± 0.03 eV  (loss of ethane)

From C/C=C(\C)CC.C1=C2NCCC12
  C/C=C(\C)CC.C1CC2CC2=N1   Ea = 2.90 ± 0.04 eV, ΔE -0.52 ± 0.04 eV  (hydrogen shift, carried by another molecule)